Calculated relative energies of isomers, kcal/mol (gas phase, electronic energies; best shapes found; machine-learned potential)

CO/C=C(\C)N=O < COC1ON=C1C < CC(=[N+]=O)C(C)[O-]
0.0, 0.1 ± 0.5, 40.5 ± 2.1

CN1CN2CCP1C2CC#N < CN1CNCCP1/C=C/C#N < CN1CN=CCP1/C=C\C=N < CN1CN2CCP1C2C=C=N < CN1C[NH+]2CCP1C2C#C[NH-]
0.0, 11.1 ± 0.8, 21.6 ± 0.8, 25.4 ± 0.8, 72.9 ± 0.8